Calculated start, saddle point and product (gas phase, no zero-point energy; from a machine-learned potential, ±0.03 eV)

OCOC1(Cl)CC=C1F → C=O.Cl.O=C1CC=C1F

Start (Å)
O -0.39 -2.28 0.13
C -1.50 -1.43 0.06
O -1.19 -0.08 0.36
C -0.11 0.48 -0.28
Cl -0.18 0.19 -2.07
C 1.31 0.23 0.32
C 1.34 1.72 0.60
C 0.13 1.90 0.08
F -0.66 2.94 -0.10
H 0.05 -2.27 -0.72
H -1.95 -1.47 -0.93
H -2.20 -1.73 0.82
H 1.28 -0.42 1.19
H 2.04 -0.13 -0.41
H 2.08 2.37 1.04

Saddle point (Å), 1.01 eV above the start
O -0.24 -2.11 -0.22
C -1.44 -1.60 -0.21
O -1.41 0.03 0.18
C -0.33 0.60 0.29
Cl 0.46 -0.59 -2.48
C 1.14 0.23 0.59
C 1.30 1.74 0.72
C 0.01 2.00 0.41
F -0.71 3.08 0.29
H 0.18 -1.77 -1.10
H -1.91 -1.45 -1.17
H -2.07 -1.95 0.60
H 1.28 -0.35 1.50
H 1.65 -0.21 -0.27
H 2.14 2.37 0.97

Product (Å), 0.40 eV from the start
O -0.15 -2.51 -0.26
C -1.33 -2.24 -0.30
O -1.59 0.34 0.36
C -0.55 0.92 0.51
Cl 0.99 -1.24 -2.81
C 0.94 0.51 0.67
C 1.18 2.01 0.78
C -0.11 2.34 0.63
F -0.77 3.47 0.59
H 0.62 -1.90 -1.74
H -1.78 -1.80 -1.19
H -1.98 -2.43 0.56
H 1.14 -0.08 1.57
H 1.36 0.02 -0.20
H 2.08 2.59 0.93

Changing bonds at start, saddle and product (Å; atoms numbered as listed): O1-H10 0.96, 1.04, 1.78; C2-O3 1.42, 1.68, 2.67; C4-Cl5 1.82, 3.12, 4.24; Cl5-H10 2.82, 1.83, 1.30